Calculated relative energies of isomers, eV (electronic energies, gas phase; best shapes found; from a machine-learned potential)

| isomer | energy |
|---|---|
| C[C@H]1CC[C@](C)(O)[C@@H]1C | 0.00 |
| CCCCC(C)C(C)=O | 0.17 ± 0.02 |
| C=CC(C)(O)CCCC | 0.82 ± 0.02 |

| isomer | energy |
|---|---|
| CCCC(C)C(F)=S | 0.00 |
| CCCCCC(F)=S | 0.05 ± 0.02 |
| CCC[C@]1(F)C[C@H]1S | 0.75 ± 0.02 |
| CCC[C@H]1C[C@]1(F)S | 0.76 ± 0.02 |

| isomer | energy |
|---|---|
| C#C/C=C1\CCC(=O)O1 | 0.00 |
| C=C=CC#CCC(=O)O | 1.05 ± 0.02 |
| C#CC=C=CCC(=O)O | 1.08 ± 0.02 |
| C=C1C=C1/C=C\C(=O)O | 1.40 ± 0.02 |
| OC12C=C=CC(=CC1)O2 | 3.32 ± 0.02 |

| isomer | energy |
|---|---|
| C=C1C(=O)SCC1(C)N | 0.00 |
| C[C@]1(N)CS[C@]12CC2=O | 2.08 ± 0.03 |
| CC(=N)CSC1=C(O)C1 | 2.67 ± 0.03 |

| isomer | energy |
|---|---|
| CC(C)=C/C=C/CN | 0.00 |
| CC(C)C=C=CCN | 0.69 ± 0.02 |
| CC(C)C=C=[C-]C[NH3+] | 3.31 ± 0.02 |

| isomer | energy |
|---|---|
| CC1(O)C=CCC1=O | 0.00 |
| COC1CC=CC1=O | 0.50 ± 0.01 |
| COC1=C(O)C=CC1 | 0.96 ± 0.01 |
| COC1C=CC=C1O | 1.13 ± 0.01 |